Computed reactions, easiest found (electronic energies, gas phase; reactants and products apart; closed-shell steps only)

reaction, reaction energy, barrier (kcal/mol)
C=COC.CN=[N+]=[N-]>>COC1CN=NN1C,-27.4 ± 0.6,21.3 ± 0.6
C=COC.CN=[N+]=[N-]>>COC1CN(C)N=N1,-26.1 ± 0.6,22.2 ± 0.6
C=P(C)(C)C.COCCS>>COCCSP(C)(C)(C)C,-18.3 ± 0.7,-3.5 ± 0.7
C=P(C)(C)C.COCCS>>COC(CS)P(C)(C)(C)C,5.6 ± 0.7,37.4 ± 0.7
C=P(C)(C)C.COCCS>>COCC(C)S.CP(C)C,-28.5 ± 0.7,54.7 ± 2.1
C=P(C)(C)C.COCCS>>COC(C)CS.CP(C)C,-29.5 ± 0.7,60.9 ± 2.1
C=P(C)(C)C.COCCS>>COCCCP(C)(C)(C)S,-22.2 ± 0.7,62.7 ± 0.7
C=P(C)(C)C.COCCS>>COCCSC[PH](C)(C)C,6.7 ± 0.7,65.5 ± 0.7
[N-]=[N+]=NCC1CCC1>>N#N.N=CC1CCC1,-51.5 ± 0.6,41.9 ± 2.1
[N-]=[N+]=NCC1CCC1>>C=NC1CCC1.N#N,-45.1 ± 0.6,43.3 ± 2.1
[N-]=[N+]=NCC1CCC1>>C=C1CCC1.[N-]=[N+]=N,19.5 ± 0.6,46.4 ± 0.6
[N-]=[N+]=NCC1CCC1>>N=N/N=C\C1CCC1,12.2 ± 0.6,62.3 ± 0.6
[N-]=[N+]=NCC1CCC1>>C=CCCCN=[N+]=[N-],-3.1 ± 0.6,70.9 ± 2.1
C[Si](C)(C)CS.Cl>>C.C[Si](C)(Cl)CS,-29.1 ± 0.5,37.6 ± 0.5
C[Si](C)(C)CS.Cl>>C[Si](C)(C)CCl.S,3.3 ± 0.5,63.8 ± 0.5
Oc1ccccc1.[N-]=[N+]=NC[N+](=O)[O-]>>[N-]=[N+]=NCN1O[C@H]2C=CC=C(O)[C@H]2O1,23.7 ± 1.1,44.1 ± 1.0
C[C@H]1[C@H]2CC(=O)[C@@]12O>>C=CC1CC(O)=C1O,6.9 ± 0.3,63.7 ± 0.3
C[C@H]1[C@H]2CC(=O)[C@@]12O>>CC1CCC(=O)C1=O,-33.1 ± 0.3,64.5 ± 2.0
C[C@H]1[C@H]2CC(=O)[C@@]12O>>CC1=C(O)C(=O)CC1,-41.3 ± 0.3,74.4 ± 0.3
C[C@H]1[C@H]2CC(=O)[C@@]12O>>CCC1CC(=O)C1=O,-14.7 ± 0.3,74.9 ± 0.3
C[C@H]1[C@H]2CC(=O)[C@@]12O>>C[C@H]1[C@H]2C=C(O)[C@@]12O,27.8 ± 0.3,75.2 ± 0.3